Computed reactant, transition state and product (gas phase, electronic energies; from a machine-learned potential, ±0.7 kcal/mol)

C/C=C\ON=C=C(NC)NC → C/C=C\OC(C#N)(NC)NC ([1,3] shift of a group)

Start (Å)
C 2.8 -1.6 1.3
C 3.4 -1.6 -0.1
C 2.7 -1.3 -1.2
O 1.4 -0.9 -1.3
N 1.2 0.2 -0.4
C -0.0 0.5 -0.4
C -1.2 1.1 -0.1
N -2.1 0.6 0.8
C -1.6 -0.5 1.7
N -1.7 2.2 -0.8
C -2.9 2.0 -1.6
H 3.2 -2.4 1.8
H 3.1 -0.7 1.8
H 1.7 -1.6 1.2
H 4.4 -1.9 -0.2
H 3.2 -1.4 -2.2
H -2.5 1.4 1.4
H -2.4 -0.8 2.3
H -0.7 -0.2 2.2
H -1.4 -1.3 1.0
H -0.9 2.6 -1.3
H -3.2 3.0 -2.1
H -2.7 1.3 -2.4
H -3.7 1.6 -1.0

Saddle point (Å), 2 kcal/mol above the start
C 2.3 -2.2 1.1
C 3.0 -2.1 -0.2
C 2.5 -1.4 -1.2
O 1.3 -0.8 -1.2
N 1.4 0.6 -0.4
C 0.3 1.1 -0.2
C -1.0 1.4 -0.1
N -1.8 0.8 0.8
C -1.2 -0.3 1.6
N -1.5 2.4 -0.8
C -2.8 2.2 -1.5
H 2.9 -2.7 1.9
H 2.0 -1.2 1.5
H 1.3 -2.7 1.0
H 4.0 -2.6 -0.3
H 3.1 -1.4 -2.2
H -2.4 1.5 1.3
H -2.0 -0.7 2.2
H -0.4 0.1 2.3
H -0.8 -1.0 1.0
H -0.8 2.8 -1.5
H -3.1 3.1 -2.0
H -2.8 1.3 -2.1
H -3.6 2.1 -0.7

Product (Å), -62 kcal/mol from the start
C 2.2 -2.2 0.6
C 2.2 -1.3 -0.6
C 1.2 -0.5 -0.9
O 0.0 -0.4 -0.2
N 1.3 2.1 1.5
C 0.6 1.6 0.9
C -0.5 0.9 0.1
N -1.7 0.7 0.8
C -1.5 -0.1 2.0
N -0.8 1.7 -1.1
C -1.6 1.0 -2.1
H 2.2 -3.3 0.3
H 3.0 -2.0 1.3
H 1.2 -2.1 1.2
H 3.0 -1.3 -1.2
H 1.2 0.2 -1.8
H -2.1 1.6 1.0
H -2.5 -0.1 2.6
H -0.7 0.2 2.7
H -1.3 -1.2 1.8
H 0.1 2.1 -1.4
H -1.8 1.8 -2.9
H -1.1 0.2 -2.6
H -2.5 0.7 -1.7

Changing bonds at start, saddle and product (Å; atoms numbered as listed): O4–N5 1.47, 1.69, 3.38; O4–C7 3.50, 3.39, 1.42


C=C1CC(=O)N=NC1=O → N#N.O=C=C1CC(=O)C1 (loss of nitrogen)

Start (Å)
C 0.2 -0.8 1.8
C 0.0 -0.4 0.5
C -1.0 0.5 0.0
C -0.3 1.2 -1.1
O -0.2 2.4 -1.2
N 0.1 0.3 -2.2
N 0.7 -0.7 -1.9
C 1.0 -1.0 -0.5
O 2.0 -1.6 -0.2
H 1.0 -1.4 2.1
H -0.5 -0.4 2.6
H -1.9 -0.0 -0.4
H -1.3 1.2 0.8

Saddle point (Å), 34 kcal/mol above the start
C 0.7 -0.2 1.6
C -0.0 -0.7 0.6
C -1.1 0.1 -0.0
C -0.5 1.4 -0.7
O -0.9 2.5 -0.8
N 0.9 0.7 -1.9
N 1.1 -0.4 -1.9
C 0.5 -1.7 -0.2
O 0.8 -2.8 -0.4
H 1.5 -0.7 2.0
H 0.4 0.8 2.1
H -1.7 -0.4 -0.8
H -1.8 0.5 0.7

Product (Å), -33 kcal/mol from the start
C 0.7 0.1 1.0
C -0.2 -1.1 0.6
C -1.3 -0.2 -0.0
C -0.4 1.0 0.4
O -0.6 2.2 0.2
N 1.5 2.1 -2.8
N 1.1 1.1 -2.4
C 0.0 -2.4 0.7
O 0.2 -3.5 0.8
H 1.6 0.2 0.5
H 0.8 0.3 2.0
H -1.5 -0.3 -1.1
H -2.2 -0.3 0.5

Bond lengths, start to saddle to product (Å; atoms in order): C4–N6 1.46, 1.97, 3.88; N7–C8 1.47, 2.15, 4.80; C1–C4 3.61, 3.04, 1.54